Computed reactions and their energies (gas phase, electronic energies; products apart; closed-shell steps only; ±0.6 kcal/mol)

**O=C[C@]12N[C@H](CO1)C[C@H]2O**
1. O=CCC1CO/C(=C/O)N1; ΔE = +12 kcal/mol
2. O=CC1=C(O)CC(CO)N1; ΔE = -5 kcal/mol
3. O[C@@H]1C[C@H]2CO[C@@]13[C@H](O)N23; ΔE = +54 kcal/mol
4. O.O=C[C@@]12C=C[C@@H](CO1)N2; ΔE = +25 kcal/mol
5. O/C=C/C1CO/C(=C/O)N1; ΔE = +20 kcal/mol
6. O=C[C@]12[NH2+][C@H]([CH-]O1)C[C@H]2O; ΔE = +82 kcal/mol
7. CC1COC(C=O)(C=O)N1; ΔE = +5 kcal/mol

**c1ccc(OC2CCO2)cc1**
1. C=COc1ccccc1.C=O; ΔE = +18 kcal/mol
2. C1=COC1.O=C1C=CC=CC1; ΔE = +47 kcal/mol
3. c1ccc(OC2[CH-]C[OH+]2)cc1; ΔE = +92 kcal/mol

**C[C@]1(S)CCO[C@H]1S**
1. CC(S)(C=S)CCO; ΔE = +10 kcal/mol
2. CC1=CCOC1S.S; ΔE = +18 kcal/mol
3. C=C1CCOC1S.S; ΔE = +21 kcal/mol
4. CC(S)CCOC=S; ΔE = +6 kcal/mol
5. CCOC(S)C(C)=S; ΔE = +13 kcal/mol
6. CC(=S)CCOCS; ΔE = +14 kcal/mol
7. CC1(S)[CH-][SH+]OCC1; ΔE = +49 kcal/mol
8. C=C[C@](C)(S)[C@@H](O)S; ΔE = +8 kcal/mol

**COC(O)(Cc1cccs1)OC**
1. C=C1CC=CS1.COC(=O)OC; ΔE = +14 kcal/mol
2. C=C1C=CCS1.COC(=O)OC; ΔE = +10 kcal/mol
3. C=O.COC(O)Cc1cccs1; ΔE = +19 kcal/mol

**COC(C)(O)CF**
1. CC(=O)CF.CO; ΔE = +13 kcal/mol
2. C=C(CF)OC.O; ΔE = +19 kcal/mol
3. C=C(O)CF.CO; ΔE = +24 kcal/mol
4. C/C(O)=C/F.CO; ΔE = +22 kcal/mol
5. CCC(=O)OC.F; ΔE = -15 kcal/mol
6. CO/C(C)=C/F.O; ΔE = +21 kcal/mol
7. CO/C(C)=C\F.O; ΔE = +22 kcal/mol
8. C/C(O)=C\F.CO; ΔE = +26 kcal/mol
9. CF.COC(C)=O; ΔE = -1 kcal/mol

**[NH2+]=CC(=O)C#C[O-]**
1. N=CC(=O)C=C=O; ΔE = -34 kcal/mol
2. N=CC(=O)C#CO; ΔE = +6 kcal/mol
3. O=C=C=C=O.[CH]N; ΔE = +24 kcal/mol

**O=C(OCCO)C1(S)CCO1**
1. OCCO[C@]1(O)S[C@@]12CCO2; ΔE = +23 kcal/mol
2. O=C(OCCO)C(=S)CCO; ΔE = -9 kcal/mol
3. C=C(S)C(=O)OCCO.C=O; ΔE = +11 kcal/mol
4. C=CO.O=C(O)C1(S)CCO1; ΔE = +13 kcal/mol
5. C=COC(=O)C1(S)CCO1.O; ΔE = +13 kcal/mol

**C=C/N=C\C(=C)C1=C(C)C1**
1. CC1=C(C2=CN=CCC2)C1; ΔE = -24 kcal/mol
2. C[C@]12CC1=C1C=N[C@H](C1)C2; ΔE = -10 kcal/mol

**CC/C(O)=C(\F)C(C)C=C=O**
1. CCC(=O)[C@]1(F)C(=O)C[C@@H]1C; ΔE = -15 kcal/mol
2. CCC(=O)[C@@]1(F)[C@@H](C)[C@H]1C=O; ΔE = -7 kcal/mol
3. CCC(O)=C=C(C)C=C=O.F; ΔE = +18 kcal/mol
4. CC=C=C(F)C(C)C=C=O.O; ΔE = +27 kcal/mol

**COC(O)(S)CCCO**
1. COC(=O)CCCO.S; ΔE = -8 kcal/mol
2. CO.OCCCC(O)=S; ΔE = +6 kcal/mol
3. COC(=S)CCCO.O; ΔE = +2 kcal/mol
4. CO.O=C(S)CCCO; ΔE = +3 kcal/mol
5. COC1(O)CCCS1.O; ΔE = -8 kcal/mol
6. CO/C(S)=C\CCO.O; ΔE = +18 kcal/mol
7. CCCO.COC(=O)S; ΔE = -4 kcal/mol

**COCCC(O)(C#N)OC**
1. CO.COCCC(=O)C#N; ΔE = +14 kcal/mol
2. C#N.COCCC(=O)OC; ΔE = -4 kcal/mol
3. COC(C#N)(CCO)OC; ΔE = 0 kcal/mol

**C#CCC(O)(CCC#N)OC**
1. C#CCC(=O)CCC#N.CO; ΔE = +14 kcal/mol
2. C#CC/C(=C\CC#N)OC.O; ΔE = +22 kcal/mol
3. C#CC.COC(=O)CCC#N; ΔE = -2 kcal/mol
4. C#CCC(=O)OC.CCC#N; ΔE = +1 kcal/mol